Lowest calculated barriers found (gas phase, electronic energies; from a machine-learned potential)

**O=C1[C@@H]2C[C@H]1NN2**

| product | barrier (kcal/mol) | reaction energy (kcal/mol) |
|---|---|---|
| [O-]C1=CN[NH+]=CC1 | 29.8 ± 0.5 | +9.8 ± 0.6 |
| [NH-]/[NH+]=C\CC=C=O | 46.2 ± 2.1 | +8.0 ± 0.5 |
| O=CC1CC=[NH+][N-]1 | 48.1 ± 0.6 | -5.5 ± 0.5 |
| N=[NH+]C1CC=C1[O-] | 56.3 ± 2.1 | +41.6 ± 2.1 |
| O[C@]12[C@@H]3C[C@H]1N2N3 | 77.2 ± 0.5 | +30.1 ± 0.5 |